Easiest reactions found, calculated (gas phase, electronic energies; products apart; closed-shell steps only)

reactant: CC1NC(F)=C1OC(=S)Cl
product: C/C=C(\OC(=S)Cl)C(=N)F
barrier: 30.4 ± 0.7 kcal/mol
reaction energy: -29.1 ± 0.7 kcal/mol

reactant: CC1NC(F)=C1OC(=S)Cl
product: C/C=C(/OC(=S)Cl)C(=N)F
barrier: 32.0 ± 0.7 kcal/mol
reaction energy: -26.4 ± 0.7 kcal/mol

reactant: CC1NC(F)=C1OC(=S)Cl
product: CC(N[C]F)C(=O)C(=S)Cl
barrier: 33.2 ± 0.7 kcal/mol
reaction energy: -1.6 ± 0.7 kcal/mol

reactant: CC1NC(F)=C1OC(=S)Cl
product: C[C@@H]1[NH+]=C(F)[C@@]1([O-])C(=S)Cl
barrier: 34.9 ± 0.7 kcal/mol
reaction energy: +15.8 ± 0.7 kcal/mol

reactant: CC1NC(F)=C1OC(=S)Cl
product: CC1=C2O[C@@H](Cl)S[C@]2(F)N1
barrier: 56.8 ± 0.7 kcal/mol
reaction energy: -0.7 ± 0.7 kcal/mol

reactant: CC1NC(F)=C1OC(=S)Cl
product: C[C@@H]1N=C(F)[C@@]12O[C@]2(S)Cl
barrier: 61.9 ± 0.7 kcal/mol
reaction energy: +1.2 ± 0.7 kcal/mol

reactant: CC1NC(F)=C1OC(=S)Cl
product: C[C@@H]1N2[C@@H](F)[C@]12OC(=S)Cl
barrier: 76.2 ± 0.7 kcal/mol
reaction energy: +17.6 ± 0.7 kcal/mol

reactant: CC1NC(F)=C1OC(=S)Cl
product: C.FC1=C(OC(=S)Cl)C=N1
barrier: 92.4 ± 0.7 kcal/mol
reaction energy: +50.9 ± 0.7 kcal/mol

* * *

reactant: COCN(N)CC(N)O
product: COCN(N)CC=O.N
barrier: 46.9 ± 0.6 kcal/mol
reaction energy: +15.5 ± 0.6 kcal/mol

reactant: COCN(N)CC(N)O
product: COCN(N)CC=N.O
barrier: 59.3 ± 0.6 kcal/mol
reaction energy: +17.7 ± 0.6 kcal/mol

reactant: COCN(N)CC(N)O
product: COC/N=C/C(N)O.N
barrier: 72.2 ± 2.1 kcal/mol
reaction energy: -9.2 ± 0.6 kcal/mol

reactant: COCN(N)CC(N)O
product: COCN(N)/C=C\O.N
barrier: 73.3 ± 0.6 kcal/mol
reaction energy: +17.6 ± 0.6 kcal/mol

* * *

reactant: C=C(S)C1[BH-](CN)[S+]1C
product: C=C(S)CB(CN)SC
barrier: 34.6 ± 0.6 kcal/mol
reaction energy: -26.5 ± 0.6 kcal/mol

reactant: C=C(S)C1[BH-](CN)[S+]1C
product: C=[S+][BH-](/C=C(/C)S)CN
barrier: 43.0 ± 0.6 kcal/mol
reaction energy: +13.6 ± 0.6 kcal/mol

reactant: C=C(S)C1[BH-](CN)[S+]1C
product: C=C(S)[CH-][S+](C)[BH-]1C[NH2+]1
barrier: 44.4 ± 0.6 kcal/mol
reaction energy: +28.8 ± 0.6 kcal/mol

reactant: C=C(S)C1[BH-](CN)[S+]1C
product: C=C1C[S+](C)[BH-](CN)S1
barrier: 50.9 ± 0.6 kcal/mol
reaction energy: -23.9 ± 0.6 kcal/mol

reactant: C=C(S)C1[BH-](CN)[S+]1C
product: CC(=S)C1[BH-](CN)[S+]1C
barrier: 57.5 ± 0.6 kcal/mol
reaction energy: -2.4 ± 0.6 kcal/mol

reactant: C=C(S)C1[BH-](CN)[S+]1C
product: CCC(=[SH+])C1S[BH-]1CN
barrier: 66.1 ± 0.6 kcal/mol
reaction energy: -7.5 ± 0.6 kcal/mol

* * *

reactant: COC1(O)CCN1O
product: CO.O=C1CCN1O
barrier: 46.6 ± 0.6 kcal/mol
reaction energy: +5.9 ± 0.6 kcal/mol

reactant: COC1(O)CCN1O
product: COC1(O)CC=N1.O
barrier: 66.2 ± 0.6 kcal/mol
reaction energy: -16.9 ± 0.6 kcal/mol

reactant: COC1(O)CCN1O
product: C=C.CO/C(O)=N\O
barrier: 74.0 ± 0.6 kcal/mol
reaction energy: +15.4 ± 0.6 kcal/mol

* * *

reactant: CO[C@@]1(N)CN[C@@H](C)C1
product: CC1CC(=N)CN1.CO
barrier: 57.6 ± 0.6 kcal/mol
reaction energy: +14.8 ± 0.6 kcal/mol

reactant: CO[C@@]1(N)CN[C@@H](C)C1
product: CO[C@]1(N)[CH-][C@H](C)[NH2+]C1
barrier: 72.5 ± 0.6 kcal/mol
reaction energy: +65.1 ± 0.7 kcal/mol

reactant: CO[C@@]1(N)CN[C@@H](C)C1
product: COC(=N)CNC(C)C
barrier: 91.6 ± 0.7 kcal/mol
reaction energy: +0.7 ± 0.6 kcal/mol

reactant: CO[C@@]1(N)CN[C@@H](C)C1
product: C=N[C@@H](C)C[C@@H](N)OC
barrier: 106.2 ± 0.6 kcal/mol
reaction energy: +14.3 ± 0.6 kcal/mol

* * *

reactant: NCCC1=[O+][BH2-]N=C(N)O1
product: NCCC1OBN=C(N)O1
barrier: 21.1 ± 0.7 kcal/mol
reaction energy: -33.4 ± 0.7 kcal/mol

reactant: NCCC1=[O+][BH2-]N=C(N)O1
product: NC1=N[BH2-]O/C(=C\C[NH3+])O1
barrier: 45.3 ± 0.7 kcal/mol
reaction energy: +20.2 ± 0.7 kcal/mol

reactant: NCCC1=[O+][BH2-]N=C(N)O1
product: C=C1O[BH2-][NH+]=C(N)O1.C=N
barrier: 45.4 ± 0.7 kcal/mol
reaction energy: +21.2 ± 0.7 kcal/mol

* * *

reactant: C[C@@H]1[C@H](F)[C@H]1CO
product: C/C=C\C(F)CO
barrier: 55.0 ± 0.5 kcal/mol
reaction energy: -9.2 ± 0.5 kcal/mol

reactant: C[C@@H]1[C@H](F)[C@H]1CO
product: C/C=C(\F)CCO
barrier: 69.0 ± 0.5 kcal/mol
reaction energy: -13.2 ± 0.5 kcal/mol

reactant: C[C@@H]1[C@H](F)[C@H]1CO
product: C=C1[C@@H](F)[C@H]1C.O
barrier: 76.4 ± 0.5 kcal/mol
reaction energy: +23.4 ± 0.5 kcal/mol

reactant: C[C@@H]1[C@H](F)[C@H]1CO
product: CC1C=C1CO.F
barrier: 79.0 ± 0.5 kcal/mol
reaction energy: +34.8 ± 0.5 kcal/mol

reactant: C[C@@H]1[C@H](F)[C@H]1CO
product: C[C@H]1CCO[C@H]1F
barrier: 85.2 ± 0.5 kcal/mol
reaction energy: -28.5 ± 0.5 kcal/mol

reactant: C[C@@H]1[C@H](F)[C@H]1CO
product: C[C@H]1[C@H](O)C[C@H]1F
barrier: 87.2 ± 2.1 kcal/mol
reaction energy: -9.1 ± 0.5 kcal/mol

* * *

reactant: CC1=CC=C(N)C1N
product: CC1=C(N)C(N)C=C1
barrier: 35.2 ± 0.6 kcal/mol
reaction energy: +0.4 ± 0.6 kcal/mol

reactant: CC1=CC=C(N)C1N
product: CC1=CC(N)(N)C=C1
barrier: 51.7 ± 0.6 kcal/mol
reaction energy: +4.0 ± 0.6 kcal/mol

reactant: CC1=CC=C(N)C1N
product: C[C@@H]1C=CC(=N)[C@H]1N
barrier: 56.2 ± 0.6 kcal/mol
reaction energy: -2.4 ± 0.6 kcal/mol

reactant: CC1=CC=C(N)C1N
product: C[C@@H]1C=CC(=N)[C@@H]1N
barrier: 86.4 ± 0.6 kcal/mol
reaction energy: -1.6 ± 0.6 kcal/mol

reactant: CC1=CC=C(N)C1N
product: C/C(C=N)=C/C=[C-]/[NH3+]
barrier: 87.7 ± 0.6 kcal/mol
reaction energy: +70.8 ± 0.6 kcal/mol